Calculated barriers (electronic energies, gas phase; relative to separate molecules; machine-learned potential)

From CC(P)/N=C(/Cl)OC#N
* O=C=NCl.[C-]#[N+]C(C)P, Ea = 42.1 ± 0.7 kcal/mol
* C#N.C/C(P)=N/C(=O)Cl, Ea = 47.9 ± 0.7 kcal/mol  (loss of hydrogen cyanide)
* C/C(P)=N/C(=O)Cl.[C-]#[NH+], Ea = 58.4 ± 0.6 kcal/mol
* CC1N=C(Cl)O[C]NP1, Ea = 62.3 ± 2.1 kcal/mol
* CC(/N=C/Cl)POC#N, Ea = 67.4 ± 0.7 kcal/mol

From [BH3-][NH+]=C=NCN(C)C
* BN/C=N/CN(C)C, Ea = 16.5 ± 0.6 kcal/mol  ([1,3] hydrogen shift)
* BN/C=N\CN(C)C, Ea = 23.7 ± 0.6 kcal/mol  ([1,3] hydrogen shift)
* BN=C=NCN(C)C.[H][H], Ea = 35.5 ± 0.6 kcal/mol  (loss of hydrogen)
* [BH3-][NH2+]C1=NCN(C)C1, Ea = 68.8 ± 0.6 kcal/mol

From NCC(N)S.O=C1CN=C1Br
* N[C@@H](S)CN[C@@]1(O)CN=C1Br, Ea = 22.1 ± 0.8 kcal/mol  (addition)
* Br.NC(S)CNC1=NCC1=O, Ea = 22.9 ± 0.8 kcal/mol
* NC[C@@H](N)S[C@]1(Br)NCC1=O, Ea = 29.5 ± 2.1 kcal/mol  (addition)
* NCC(N)SC(=O)C/N=C/Br, Ea = 35.2 ± 0.8 kcal/mol

From C=C[C@@H](CN)[C@H](C)CCl
* C/C=C/C(C)CCl.C=N, Ea = 53.2 ± 0.6 kcal/mol
* C/C=C/CN.C/C=C\Cl, Ea = 60.9 ± 0.6 kcal/mol
* C=CC(CN)C(=C)C.Cl, Ea = 62.0 ± 0.6 kcal/mol  (loss of hydrogen chloride)
* C/C=C\CN.C=CCCl, Ea = 67.5 ± 0.6 kcal/mol
* C[C@H](CCl)[C@@H]1CN[C@H]1C, Ea = 73.0 ± 0.6 kcal/mol
* C[C@@H]1CC[C@H](Cl)[C@H]1CN, Ea = 78.6 ± 0.6 kcal/mol
* C=CCC(C)CCl.C=N, Ea = 101.9 ± 0.6 kcal/mol

From CCCN(CP)N=C=O
* CCC[NH+]1CPC([O-])=N1, Ea = 41.3 ± 0.6 kcal/mol
* CCC/N=C/P.N#CO, Ea = 46.6 ± 0.7 kcal/mol
* CC/C=N\CP.N#CO, Ea = 49.3 ± 0.6 kcal/mol
* CCCN1CPC(O)=N1, Ea = 58.5 ± 0.7 kcal/mol
* CCC/N=C/P.N=C=O, Ea = 60.0 ± 2.1 kcal/mol  (loss of isocyanic acid)
* CC/C=N\CP.N=C=O, Ea = 61.0 ± 0.6 kcal/mol  (loss of isocyanic acid)

From C=N/C=N\CN
* C/N=C\N=C\N, Ea = 25.5 ± 0.4 kcal/mol  ([1,5] hydrogen shift)
* NCN1C=NC1, Ea = 52.8 ± 0.5 kcal/mol  (ring closure (ring of 4))
* C=N.C=NC=N, Ea = 58.2 ± 0.4 kcal/mol